Easiest reactions found, calculated (gas phase, electronic energies; products apart; closed-shell steps only; from a machine-learned potential)

C=CC(N)C(C)(C)O
* C/C=C\N.CC(C)=O, barrier 1.91 ± 0.02 eV   reaction energy 0.29 ± 0.02 eV  (loss of acetone)
* C[C@H]1OC(C)(C)[C@H]1N, barrier 2.96 ± 0.02 eV   reaction energy 0.18 ± 0.02 eV
* C=CC(N)C(=C)C.O, barrier 3.09 ± 0.02 eV   reaction energy 0.72 ± 0.02 eV  (loss of water)
* CC1(C)OCCC1N, barrier 3.44 ± 0.03 eV   reaction energy -0.36 ± 0.02 eV
* C.C=CC(N)C(C)=O, barrier 3.75 ± 0.02 eV   reaction energy 0.38 ± 0.02 eV  (loss of methane)
* C=CCN.CC(C)=O, barrier 3.82 ± 0.02 eV   reaction energy 0.57 ± 0.02 eV  (loss of acetone)
* C=C.CC(C)(O)C=N, barrier 4.25 ± 0.02 eV   reaction energy 0.82 ± 0.02 eV  (loss of ethylene)
COC(C#N)(CC=O)OC
* C=O.COC(=C=N)CC=O, barrier 2.62 ± 0.03 eV   reaction energy 1.84 ± 0.03 eV  (loss of formaldehyde)
* CO.CO/C(C#N)=C\C=O, barrier 2.76 ± 0.03 eV   reaction energy 0.73 ± 0.03 eV  (loss of methanol)
* COC1(OC)[C]NC(=O)C1, barrier 3.41 ± 0.04 eV   reaction energy 0.88 ± 0.03 eV
* C=C=O.COC(=C=N)OC, barrier 3.62 ± 0.03 eV   reaction energy 2.44 ± 0.03 eV  (loss of ketene)
* COC1(OC)C(=N)C1C=O, barrier 3.93 ± 0.09 eV   reaction energy 1.58 ± 0.03 eV
* COC1(OC)CC(=O)C1=N, barrier 4.14 ± 0.04 eV   reaction energy 0.57 ± 0.03 eV